Calculated reaction energies (electronic energies, gas phase; reactants and products apart; closed-shell steps only)

# C#CO/C(C)=C/C
1. C=C=O.CC#CC; ΔE -6 ± 1 kcal/mol
2. C=C=CC.C=C=O; ΔE -2 ± 1 kcal/mol
3. C#CC(C)C(C)=O; ΔE -29 ± 1 kcal/mol
4. C=[C-]/[O+]=C(/C)C=C; ΔE 33 ± 2 kcal/mol

# CC[C@@H]1CC=C(C)[C@@H]1F
1. CCC1C=CC(C)=C1.F; ΔE 11 ± 1 kcal/mol
2. CC[C@H]1C=C(C)[C@@H](F)C1; ΔE 0 ± 1 kcal/mol
3. C=CC(C)/C(F)=C/CC; ΔE 20 ± 1 kcal/mol

# C/C(Br)=N\C(C)CO
1. C[C@@H]1CO[C@](C)(Br)N1; ΔE -12 ± 1 kcal/mol
2. C=C(C)/N=C(\C)Br.O; ΔE 10 ± 1 kcal/mol
3. C.C=C(Br)/N=C/CO; ΔE 21 ± 1 kcal/mol

# BN1CC1(C=C)C(O)=C=O
1. BN1CC(=O)C(O)=C1C=C; ΔE -57 ± 1 kcal/mol
2. BN1C[C@@]12C(=O)C(=O)[C@H]2C; ΔE -19 ± 1 kcal/mol
3. B/N=C\C(=C/C)C(O)=C=O; ΔE -21 ± 1 kcal/mol

# C=C(C)[C@@]1(C)N=NC[C@H](C)O1
1. C=CC/N=N\C(C)(O)C(=C)C; ΔE 23 ± 1 kcal/mol

# C=NC(C)=C=C(C)O
1. C=N/C(C)=C\C(C)=O; ΔE -25 ± 1 kcal/mol
2. C#N.CC#CC(C)O; ΔE 7 ± 1 kcal/mol
3. C/N=C(/C)C1=C(O)C1; ΔE 17 ± 1 kcal/mol
4. CC/N=C(/C)C#CO; ΔE 7 ± 1 kcal/mol
5. C.C=NC#CC(C)=O; ΔE 15 ± 1 kcal/mol
6. C.C=NC(C)=C=C=O; ΔE 10 ± 1 kcal/mol

# CNC(O)=C=O.Nc1noc(=O)o1
1. CNC(=O)C(=O)C1(O)ON=C(N)O1; ΔE -43 ± 1 kcal/mol

# C[C@@H](C[C@@H](O)CO)PN
1. CC(/C=C/CO)PN.O; ΔE 14 ± 1 kcal/mol
2. CCCC(O)CO.N=P; ΔE 32 ± 1 kcal/mol
3. C/C=P\N.CC(O)CO; ΔE 17 ± 1 kcal/mol
4. CC(C)PN.O=CCO; ΔE 14 ± 1 kcal/mol